Computed reactions and their energies (electronic energies, gas phase; relative to separate molecules; closed-shell steps only; ±0.8 kcal/mol)

FC1=CCN=N1.[C]1OC2NN12

| product | reaction energy (kcal/mol) |
|---|---|
| FC1=NNC[C@H]1[C@@]12NN1[C]O2 | -26.6 |
| FC1=NN(C23NN2[C]O3)CC1 | -27.1 |
| FC1=NNC[C@H]1[C@]12NN1[C]O2 | -26.6 |